[1,4] shift of a group, calculated (electronic energies, gas phase; closed-shell steps only; from a machine-learned potential, ±0.5 kcal/mol)

reaction energy in kcal/mol
CSC(=S)CN → C[NH2+]CC(=S)[S-]: 14.4
CCC/C(C)=C(/N)SSC → CCC/C(C)=C(/[NH2+]C)S[S-]: 21.4
SC1COC=NS1 → [O-]/C=N\[S+]1CC1S: 26.2
N/C(=C/S)OC[SiH3] → N/C([O-])=C/[SH+]C[SiH3]: 1.1
CN[C@H](N)[C@@](C)(OC)ON → COC(C)([O-])C(N)[NH+](C)N: 2.8